Isomers by computed energy, kcal/mol (gas phase, no zero-point energy; best shapes found; machine-learned potential)

CC(=N)C(CON=O)OS  0.0
N=C(CN=O)C(CO)OS  0.2 ± 0.7
N=C1CN(O)OCC1OS  9.6 ± 0.7
NC1=CN(O)OCC1OS  13.7 ± 0.7
[NH2+]=C1CN(O)OCC1O[S-]  49.6 ± 2.1

CC(=C/Cl)/C=C/OC(F)(F)F  0.0
C=C(/C=C/OC(F)(F)F)CCl  2.6 ± 0.8
FC(F)(F)OC/C=C\C=C/Cl  3.7 ± 0.8
C=C(Cl)C/C=C/OC(F)(F)F  5.2 ± 0.8
FC(F)(F)O/C=C/[C@H]1C[C@H]1Cl  14.5 ± 0.8

CS(=O)(=O)/C=C\C/C=C\CCO  0.0
CS(=O)(=O)[C@H]1C[C@H]1/C=C\CCO  0.3 ± 0.8
CS1(=O)=CCC=CC(CCO)O1  34.4 ± 0.8
C=S(=O)(O)C1CC1/C=C\CCO  48.8 ± 0.8
CS(=O)(O)=C1CC1/C=C\CCO  56.8 ± 0.8

CC1=CCC=CCC1  0.0
C=C1CCC[C@H]2C[C@@H]12  4.6 ± 0.3
C=C/C=C\C=C(C)C  8.7 ± 0.3
C=C[C@H]1C[C@H]1C(=C)C  22.0 ± 0.3